Lowest calculated barriers found (electronic energies, gas phase; relative to the pair in contact; products in contact; machine-learned potential)

reaction, barrier, reaction energy (kcal/mol)
F.[C-]#CO >> C#C[O-].F  15.8 ± 0.3  -40.9 ± 0.3
C=[N+]([O-])[O-].CC(=O)OCCl >> CC([O-])(C[N+](=O)[O-])OCCl  8.4 ± 0.7  -3.2 ± 0.7
C=[N+]([O-])[O-].CC(=O)OCCl >> C=[N+]([O-])OCOC(C)=O.[Cl-]  15.8 ± 0.7  -12.6 ± 0.7
C=[N+]([O-])[O-].CC(=O)OCCl >> C=C([O-])OCCl.C[N+](=O)[O-]  20.9 ± 0.7  5.0 ± 0.7
C=[N+]([O-])[O-].CC(=O)OCCl >> CC([O-])(OCCl)OCN=O  33.4 ± 0.7  -7.2 ± 0.7